Calculated reactions, lowest barriers found (gas phase, no zero-point energy; reactants and products apart; closed-shell steps only)

C=N[C@@H]1CN[C@@]1(Cl)C#CBr
→ C=NC1CN=C1C#CBr.Cl: barrier 117 ± 3 kJ/mol, energy change +49 ± 3 kJ/mol  (loss of hydrogen chloride)
→ ClC1=C=C(Br)C/N=C/CN1: barrier 145 ± 3 kJ/mol, energy change -54 ± 3 kJ/mol  ([3,3] sigmatropic shift)
→ C=NC1C[NH+]2C(Br)=[C-]C12Cl: barrier 215 ± 3 kJ/mol, energy change +171 ± 3 kJ/mol  (ring closure (ring of 4))
ClC1C=C[C]O1.N/C=C\C(=O)O
→ N[C@@H]1[C@H](C(=O)O)[C@@]12C=C[C@H](Cl)O2: barrier 25 ± 4 kJ/mol, energy change -188 ± 4 kJ/mol  ([2+1] cycloaddition)
→ N[C@@H](C=C(O)O)C1=C[C@H](Cl)O[C]1: barrier 237 ± 4 kJ/mol, energy change +33 ± 4 kJ/mol  (addition)
N/N=C\C#C/C=C\C=O
→ N/N=C\C1=C=CC=CO1: barrier 121 ± 3 kJ/mol, energy change +71 ± 3 kJ/mol  (ring closure (ring of 6))
→ N/N=C\C=C=CC=C=O: barrier 202 ± 3 kJ/mol, energy change +24 ± 3 kJ/mol  ([1,5] hydrogen shift)
C=C(F)/N=C1\CC1C
→ C/C=C1/CCC(F)=N1: barrier 137 ± 9 kJ/mol, energy change -183 ± 2 kJ/mol  ([1,5] shift of a group)
CC(=O)C1C=CC(=[N+](C)C)O1
→ C/C(O)=C1/C=CC(=[N+](C)C)O1: barrier 227 ± 4 kJ/mol, energy change -14 ± 3 kJ/mol  ([1,3] hydrogen shift)
N=COCB(S)N=O
→ N=COCB1ONS1: barrier 163 ± 9 kJ/mol, energy change -86 ± 9 kJ/mol
→ N=CSB(CO)N=O: barrier 232 ± 9 kJ/mol, energy change +40 ± 9 kJ/mol
→ N=COCBSN=O: barrier 276 ± 9 kJ/mol, energy change +43 ± 9 kJ/mol
→ C#N.O=NB(S)CO: barrier 282 ± 9 kJ/mol, energy change +56 ± 9 kJ/mol  (loss of hydrogen cyanide)
O=C1NC1(S)OC(=S)Cl
→ N=C(O)C(=S)OC(=S)Cl: barrier 83 ± 3 kJ/mol, energy change -96 ± 3 kJ/mol
→ O=C(S)Cl.O=C1N=C1S: barrier 90 ± 3 kJ/mol, energy change -3 ± 3 kJ/mol
→ NC(=O)C(=S)OC(=S)Cl: barrier 95 ± 3 kJ/mol, energy change -151 ± 3 kJ/mol
→ O=C(S)Cl.O=C1NC1=S: barrier 101 ± 3 kJ/mol, energy change 0 ± 3 kJ/mol
→ O=C=C(S)NSC(=O)Cl: barrier 129 ± 3 kJ/mol, energy change -86 ± 3 kJ/mol
C=C1OCC(CC)NC1=O
→ C=C(CC)NC(=O)C(C)=O: barrier 290 ± 3 kJ/mol, energy change -27 ± 3 kJ/mol
→ C=C(CC)NC(=O)C(=C)O: barrier 333 ± 3 kJ/mol, energy change +16 ± 3 kJ/mol
→ C=C(O/C=C/CC)C(=N)O: barrier 360 ± 3 kJ/mol, energy change +110 ± 3 kJ/mol
→ C=C(C=O)OCC(=N)CC: barrier 363 ± 3 kJ/mol, energy change +118 ± 3 kJ/mol
→ C=C(O/C=C\CC)C(=N)O: barrier 371 ± 3 kJ/mol, energy change +108 ± 3 kJ/mol
→ C=C(O/C=C\CC)C(N)=O: barrier 387 ± 3 kJ/mol, energy change +47 ± 3 kJ/mol
→ C=C(OC)C(=O)/N=C/CC: barrier 482 ± 3 kJ/mol, energy change +106 ± 3 kJ/mol
C/C=C1\NCN1C(C)=O
→ C=[NH+]C(=C\C)/N=C(\C)[O-]: barrier 199 ± 3 kJ/mol, energy change +122 ± 3 kJ/mol  (ring opening)
→ CC=C=NC/N=C(/C)O: barrier 225 ± 3 kJ/mol, energy change +38 ± 3 kJ/mol
FC([SiH3])(Cl)C1CC1
→ FC([SiH2]Cl)C1CC1: barrier 151 ± 2 kJ/mol, energy change -148 ± 2 kJ/mol
→ Cl.FC([SiH3])=C1CC1: barrier 233 ± 2 kJ/mol, energy change +111 ± 2 kJ/mol  (loss of hydrogen chloride)
→ Cl.FC(=[SiH2])C1CC1: barrier 247 ± 2 kJ/mol, energy change +163 ± 2 kJ/mol  (loss of hydrogen chloride)
CCCC(C)/C(N)=N/O
→ CCCC(C)/C(N)=[NH+]/[O-]: barrier 225 ± 3 kJ/mol, energy change +51 ± 3 kJ/mol  ([1,2] hydrogen shift)
→ CCC/C(C)=C(/N)NO: barrier 282 ± 3 kJ/mol, energy change +83 ± 3 kJ/mol  ([1,3] hydrogen shift)
→ CCC/C(C)=C(/[NH3+])[N-]O: barrier 345 ± 3 kJ/mol, energy change +255 ± 3 kJ/mol  ([1,3] hydrogen shift)
CP1C(=N)CC1(C)F
→ C=C(C)F.CP=C=N: barrier 229 ± 3 kJ/mol, energy change +118 ± 2 kJ/mol  (retro-[2+2] cycloaddition)
→ CC1=CC(=N)P1C.F: barrier 240 ± 2 kJ/mol, energy change +41 ± 2 kJ/mol  (loss of hydrogen fluoride)
→ CPC(C)(F)CC#N: barrier 303 ± 3 kJ/mol, energy change -50 ± 2 kJ/mol
→ CP(C#N)C(C)(C)F: barrier 359 ± 3 kJ/mol, energy change -81 ± 2 kJ/mol